[1,3] hydrogen shift, calculated (gas phase, electronic energies; closed-shell steps only; machine-learned potential, ±0.5 kcal/mol)

(reaction energy, barrier; kcal/mol)
- O=C(Cl)NCS → O=C(Cl)[NH2+]C[S-]: 50.8, 52.8
- CS(=O)(=O)C1CN1 → CS(=O)(O)=C1CN1: 57.1, 66.6
- O=C1CN[SiH2]N1 → OC1=N[SiH2]NC1: 12.7, 48.7
- O=C(P)C(S)(Cl)N1NN1 → OC(=P)C(S)(Cl)N1NN1: 9.9, 55.3
- CC1=C(C)C1C=O → CC1=C(C)C1=CO: 19.4, 76.7
- C=N[Si](C)(N)S → C=N[Si](C)([NH3+])[S-]: 8.9, 27.6
- C/N=C(/O)C(C)(N)CS → CNC(=O)C(C)(N)CS: -22.2, 30.3
- C=CC(C)=C=C(N)NC → C=CC(C)=C=C([NH-])[NH2+]C: 37.0, 51.4
- C/N=C(\F)C(O)OCO → CN/C(F)=C(/O)OCO: 17.8, 80.0
- C/C=N/C(O)=C(/C)S → C=CN/C(O)=C(/C)S: 3.0, 70.2